Loss of hydrogen bromide, calculated barrier (electronic energies, gas phase; closed-shell steps only; from a machine-learned potential, ±3 kJ/mol)

barrier in kJ/mol
NC/C(=C/CBr)C(N)Cl | Br.C=C/C(=C\N)C(N)Cl | 216
C=C(Br)C1(N(C)F)CC1 | Br.C#CC1(N(C)F)CC1 | 270
CC(N)C#CC(C)(Br)Br | Br.CC(N)=C=C=C(C)Br | 185
C=C(O)[C@@H]([SiH3])[C@](C)(Cl)Br | Br.C=C(O)C([SiH3])C(=C)Cl | 203
N#CC(F)(C=O)CCBr | Br.C=CC(F)(C#N)C=O | 264
COCC(S)Br | Br.CO/C=C/S | 201
C=CC(Br)(CC)CN | Br.C=C=C(CC)CN | 230
CCP(C)CC(C)(F)Br | Br.CCP(C)/C=C(/C)F | 196
COCC(S)Br | Br.COCC=S | 171
CCP(C)CC(C)(F)Br | Br.C=C(F)CP(C)CC | 213
CO[C@@H]1C[C@]1(C)Br | Br.C=C1CC1OC | 288
CCB(O)C(C)(Br)CO | Br.CCB(O)C(C)C=O | 165